Easiest reactions found, calculated (gas phase, no zero-point energy; products apart; ±2 kJ/mol)

reactant: C=C1CNC=C(C)C1
product: C=C1[CH-][NH+]=CC(C)C1
reaction energy: +88 kJ/mol
barrier: 212 kJ/mol

reactant: C=C1CNC=C(C)C1
product: C=C(C)C=N.C=C=C
reaction energy: +191 kJ/mol
barrier: 310 kJ/mol

reactant: C=C1CNC=C(C)C1
product: CC1=CN2CC2(C)C1
reaction energy: +46 kJ/mol
barrier: 323 kJ/mol